Calculated reactions and barriers (gas phase, no zero-point energy; reactants and products apart; from a machine-learned potential)

Cl[CH:3](C=[S:4])[CH2:2][CH3:1]>>Cl/[CH:3]=C/[SH:4].[CH2:1]=[CH2:2]
broken C1–H5, C2–C3; formed S4–H5
barrier 212 ± 2 kJ/mol; ΔE 126 ± 2 kJ/mol

C[CH2:1][CH:2](C=S)[Cl:3]>>C/[CH:1]=[CH:2]/C=S.[ClH:3]
broken C1–H4, C2–Cl3; formed Cl3–H4
barrier 236 ± 2 kJ/mol; ΔE 49 ± 2 kJ/mol

CC[CH:1](Cl)C=[S:2]>>CC/[C:1](Cl)=C\[SH:2]
broken C1–H3; formed S2–H3
barrier 252 ± 2 kJ/mol; ΔE -2 ± 2 kJ/mol

CC[CH:1]([Cl:2])[CH:3]=S>>CC[CH:1]=[C:3]=S.[ClH:2]
broken C1–Cl2, C3–H4; formed Cl2–H4
barrier 284 ± 2 kJ/mol; ΔE 77 ± 2 kJ/mol

S=C[CH:3]([CH2:2][CH3:1])[Cl:4]>>S=C[CH:3]([CH3:1])[CH2:2][Cl:4]
broken C1–C2, C3–Cl4; formed C1–C3, C2–Cl4
barrier 318 ± 2 kJ/mol; ΔE 0 ± 2 kJ/mol

O=C=CC(Cl)[OH:1].O=C[C:2](CF)=[O:3]>>O=C=C[C@H](Cl)[O:1][C@:2](C=O)(CF)[OH:3]
broken O1–H4; formed O1–C2, H4–O3
barrier 149 ± 4 kJ/mol; ΔE -66 ± 4 kJ/mol

O=C(CF)[CH:3]=[O:2].O=C=CC(Cl)[OH:1]>>O=C=C[C@H](Cl)[O:1][C@H:3](C(=O)CF)[OH:2]
broken O1–H4; formed O1–C3, H4–O2
barrier 162 ± 4 kJ/mol; ΔE -76 ± 4 kJ/mol

O=[C:1]=[CH:2]C(O)Cl.O=[CH:3]C(CF)=[O:4]>>O=[C:1]([CH2:2]C(O)Cl)[O:4]C(CF)=[C:3]=O
broken C3–H5; formed C1–O4, C2–H5
barrier 193 ± 4 kJ/mol; ΔE -109 ± 4 kJ/mol